Isomers, calculated energies in kcal/mol (gas phase, no zero-point energy; best shapes found; from a machine-learned potential)

C=NCO/C(C)=N/C < CC(=O)N(C)N1CC1 < C=C(O)N(C)N1CC1
0, 16 ± 1, 38 ± 1

COC1(CO)CCCC1 < COC1(C)CCCOC1 ≈ COC(C)(C)CCC=O < CCCC(C)(C=O)OC < C=CCC(C)(CO)OC < CCCO/C=C(/C)OC
0, 3 ± 1, 3 ± 1, 5 ± 1, 16 ± 1, 22 ± 1

O[C@H]1NC=N[C@@H]1CBr < N=CNC(C=O)CBr ≈ N/C=N\C(C=O)CBr < O/C=N/C=N\CCBr
0, 7 ± 1, 7 ± 1, 12 ± 1

C/C(F)=C1\CN(N)CN1 < C=N/C(CNN)=C(/C)F < C[N-]/C(CN=[NH2+])=C(/C)F
0, 14 ± 1, 48 ± 2

CNC1CCCN1 < C/N=C/CCCN ≈ CCC/N=C\NC < CNC1C[CH-]C[NH2+]1
0, 7 ± 1, 7 ± 1, 68 ± 1

CC(C)C#CC=S < CCCC#CC=S < CC1C/C1=C/C=S ≈ CC1C/C1=C\C=S < C=CCC#CCS < CC1CC1=C=CS < C[C@H]1C[C@@H]1C1=CS1
0, 1 ± 1, 2 ± 1, 2 ± 1, 7 ± 1, 19 ± 1, 24 ± 1

COC1CCC=C1Cl < CC(Cl)(C=O)C1CC1 < C/C=C/C(Cl)=C/OC ≈ C=C(C)/C(Cl)=C/OC < C=C/C=C(/Cl)COC < C=CC/C(Cl)=C/OC < CO/C=C(\Cl)C1CC1
0, 1 ± 1, 12 ± 1, 12 ± 1, 16 ± 1, 18 ± 1, 23 ± 1

O=C1CCNC(=S)C1P < O=C1CCN=C(S)C1P < O=C1CCN[C@]2(S)P[C@H]12 < O/C(=C/P)CCN=C=S < O[C@]12CCN=C(S)[C@H]1P2 < O=CCC/N=C(/S)C=P
0, 10 ± 1, 17 ± 1, 18 ± 1, 19 ± 1, 34 ± 1

COC(C)/C(N)=C/C=N < CO[C@H](C)C(=N)[C@@H]1CN1 < C=[NH+][CH-]C(=N)C(C)OC
0, 21 ± 1, 33 ± 1

CCC(=S)OC(F)=S < C/C=C(/S)OC(F)=S < C/C=C1\OC(F)(S)S1
0, 3 ± 1, 11 ± 1